[R]C1CCC1: calculated barriers against R (electronic energies, gas phase; closed-shell steps only; lowest routes found)

R = aminomethyl: NCC1CCC1 → CC/C=C/CN

| R | barrier (kcal/mol) | reaction energy (kcal/mol) |
|---|---|---|
| cyano | 72.8 ± 2.0 | -5.7 ± 0.4 |
| methoxy | 76.9 ± 2.0 | -5.9 ± 0.2 |
| aminomethyl | 77.4 ± 2.0 | -5.1 ± 0.4 |
| bromo | 78.7 ± 2.0 | -1.9 ± 0.3 |
| propargyl | 79.9 ± 2.0 | -3.9 ± 0.3 |